Computed reactions, easiest found (gas phase, electronic energies; reactants and products apart; closed-shell steps only)

# N#C[C@H]1C[C@H]1CCP

| product | barrier (kJ/mol) | reaction energy (kJ/mol) | kind |
|---|---|---|---|
| N=C=CC/C=C\CP | 232 ± 3 | 94 ± 2 |  |
| N#CCC/C=C\CP | 306 ± 9 | -21 ± 2 |  |
| [C]1NPCC[C@@H]2C[C@H]12 | 328 ± 2 | 164 ± 2 |  |
| C=P.C[C@@H]1C[C@@H]1C#N | 367 ± 9 | 102 ± 2 |  |

---

# CC1(C)OCCC1S

| product | barrier (kJ/mol) | reaction energy (kJ/mol) | kind |
|---|---|---|---|
| C=C(C)C(S)CCO | 276 ± 2 | 56 ± 2 |  |
| CC(C)OCCC=S | 304 ± 2 | 78 ± 2 |  |
| CCOC(C)(C)C=S | 316 ± 2 | 72 ± 2 |  |
| CC1(C)OCCC1=S.[H][H] | 332 ± 2 | 123 ± 2 | loss of hydrogen |
| CC(C)=C(S)CCO | 346 ± 2 | 41 ± 2 |  |
| CC(C)C(S)CC=O | 355 ± 9 | 8 ± 2 |  |
| C=CC(S)C(C)(C)O | 355 ± 2 | 37 ± 2 |  |

---

# CC(=S)CNO.NC1=NCC1Cl

| product | barrier (kJ/mol) | reaction energy (kJ/mol) | kind |
|---|---|---|---|
| CC(=S)CNO[C@]1(N)NC[C@H]1Cl | 140 ± 4 | -47 ± 4 | addition |

---

# CC(C)[C@H]([C@@H](C)[O-])[N+](=O)F

| product | barrier (kJ/mol) | reaction energy (kJ/mol) | kind |
|---|---|---|---|
| CC(C)/C=[N+](/[O-])F.CC=O | 12 ± 3 | -98 ± 3 | dissociation |
| CC(=O)CC(C)C.O=NF | 79 ± 3 | -226 ± 3 |  |
| CC(C)C(C)C=O.O=NF | 94 ± 3 | -198 ± 3 |  |
| CC(C)C1=NOOC1C.F | 142 ± 3 | -134 ± 3 | loss of hydrogen fluoride |
| CC(C)N1OO[C@H](C)[C@@H]1F | 253 ± 3 | -125 ± 3 |  |

---

# CCNC(=O)F.F[C@H]1C[C@@]12NO2

| product | barrier (kJ/mol) | reaction energy (kJ/mol) | kind |
|---|---|---|---|
| CCN[C@@](O)(F)N1O[C@]12C[C@@H]2F | 196 ± 4 | 20 ± 4 | addition |

---

# C=NC/C=C\N.NCCC(=O)S

| product | barrier (kJ/mol) | reaction energy (kJ/mol) | kind |
|---|---|---|---|
| C=NCCC(N)O/C(S)=C/CN | 165 ± 4 | 8 ± 4 | addition |

---

# CC(=N)[C@H](C)[C@@](C)(F)S

| product | barrier (kJ/mol) | reaction energy (kJ/mol) | kind |
|---|---|---|---|
| CC(=N)C(C)C(C)=S.F | 194 ± 3 | 50 ± 3 | loss of hydrogen fluoride |
| C=C(S)C(C)C(C)=N.F | 238 ± 3 | 62 ± 3 | loss of hydrogen fluoride |
| CC(=N)/C(C)=C(/C)S.F | 246 ± 3 | 55 ± 3 | loss of hydrogen fluoride |
| C=C(N)[C@H](C)[C@@](C)(F)S | 293 ± 3 | 21 ± 3 | [1,3] hydrogen shift |
| C=C(F)C(C)C(C)=N.S | 294 ± 3 | 98 ± 3 | loss of hydrogen sulfide |
| CC(F)=S.CCC(C)=N | 341 ± 3 | 75 ± 3 |  |
| CC#N.CCC(C)(F)S | 420 ± 3 | 24 ± 3 |  |
| C.C[C@@H](C#N)[C@@](C)(F)S | 427 ± 3 | 24 ± 3 | loss of methane |

---

# CC(=O)/N=C1/OCS[SiH2]C1Br

| product | barrier (kJ/mol) | reaction energy (kJ/mol) | kind |
|---|---|---|---|
| C/C1=N/C(=C\Br)OCS[SiH2]O1 | 73 ± 3 | -39 ± 3 | [1,5] shift of a group |
| C/C1=N/C(=C/Br)OCS[SiH2]O1 | 79 ± 3 | -37 ± 3 | [1,5] shift of a group |
| C/C(O)=N/[C@]12O[C@H]1S[SiH2][C@H]2Br | 220 ± 3 | 29 ± 3 |  |
| C=C(O)/N=C1/OCS[SiH2]C1Br | 296 ± 3 | 73 ± 3 | [1,3] hydrogen shift |